Calculated relative energies of isomers, kcal/mol (gas phase, no zero-point energy; best shapes found; machine-learned potential)

CN1C(=O)C2CCN1SC2 < CN1NSCC2(CC2)C1=O < C=CC1CSNN(C)C1=O < C=CC(C=S)C(=O)N(C)N < C=CC1=C(O)N(C)NSC1 < C=C[C@H]1CSN2N(C)[C@@]12O
0.0, 20.5 ± 0.7, 20.9 ± 0.7, 25.1 ± 0.7, 33.7 ± 0.7, 40.9 ± 0.7

---

CSC(=S)C(C)=C=C=S < CSC(=S)C#CC(C)=S < CSC(=C=C=C=S)SC
0.0, 3.9 ± 0.6, 19.3 ± 0.6

---

C/C=N/C(C)C(=C=O)/C=C\Cl < CCN1C(=O)C(=C=CCl)C1C < CCN1C2=C(C=C(Cl)O2)C1C
0.0, 5.4 ± 0.8, 26.5 ± 0.8

---

C=C1CNNC1(C)N < C/C(N)=C(/C)CN=N < C=C(CNN)C(C)=N < C[C@]1(N)NN2C[C@@]21C < C[C@@]1(N)N2NC[C@@]21C
0.0, 5.7 ± 0.6, 10.6 ± 0.6, 26.1 ± 0.6, 26.4 ± 0.6

---

NC1CC=CN1 < C=CCNC=N < N=CCCC=N < N=CC/C=C\N
0.0, 7.5 ± 0.4, 7.6 ± 0.4, 7.9 ± 0.4

---

CC(N)C(=S)C=O < CC(N)C(S)=C=O < C=CC(N)(S)C=O < C[C@H]1N[C@@]1(S)C=O ≈ C=CN/C(S)=C\O < C/C=[NH+]/C(S)=C\[O-] < C/C=[NH+]/C(S)=C/[O-] < C[C@H]1N[C@]12S[C@H]2O
0.0, 2.9 ± 0.5, 3.6 ± 0.5, 11.5 ± 0.5, 11.5 ± 0.5, 14.3 ± 0.5, 16.9 ± 0.5, 23.6 ± 0.5

---

CCC(=O)CC=N < C/C=C(\O)CC=N < C/C=C1/CC(N)O1
0.0, 8.1 ± 0.5, 16.1 ± 0.5

---

C=C=C1C(CC=O)=COC1C < C#CC1=C(CC=O)COC1C < C#C[C@]12OCCC1=CO[C@@H]2C < C#C[C@]12C[C@H]1OC[C@@H]2CC=O < C[C@H]1OC[C@@]23C[C@@H]2OC=C=C13 < C[C@H]1OC[C@@]23C[C@@H](C=C=C12)O3
0.0, 4.7 ± 0.4, 15.9 ± 0.5, 18.5 ± 0.4, 36.4 ± 0.5, 51.6 ± 0.5

---

C1=C(C2CC2)OCSC1 < C(=C1/CSCO1)/C1CC1 < CCC=C=C=CSCO < OCSCC#CC1CC1 < OCSCC1=C=CCC1
0.0, 4.9 ± 0.6, 27.1 ± 0.6, 28.4 ± 0.6, 52.8 ± 2.1

---

C/N=C(\C=C(/C)Cl)COC < COC(C)(Cl)/C=C1\CN1C < [CH2-][N+]1=C(CC(C)(Cl)OC)C1
0.0, 20.5 ± 0.7, 50.6 ± 0.7